Lowest calculated barriers found (electronic energies, gas phase; reactants and products apart)

reaction, barrier, reaction energy (eV)
FC(F)C1=CN1.NC1NC1=S >> N[C@@H]1N[C@@]1([S-])[C@@H]1[NH+]=C1C(F)F  0.65 ± 0.03  -0.47 ± 0.09
C/C=C/NOC.CPC(=O)CF >> CO/N=C/[C@@H](C)[C@@](O)(CF)PC  0.61 ± 0.04  -1.09 ± 0.04
C/C=C/NOC.CPC(=O)CF >> C=C[C@@H](NOC)[C@](O)(CF)PC  1.45 ± 0.04  -0.45 ± 0.04
C/C=C/NOC.CPC(=O)CF >> CO/N=C\[C@@H](C)O[C@@H](CF)PC  1.71 ± 0.04  -0.62 ± 0.04
C/C=C/NOC.CPC(=O)CF >> CCC(NOC)P(C)C(=O)CF  1.89 ± 0.04  -1.02 ± 0.04
C/C=C/NOC.CPC(=O)CF >> C/C=C/N(OC)C(=O)PC.CF  3.10 ± 0.04  -0.53 ± 0.04